Computed reactions, easiest found (gas phase, electronic energies; products apart; closed-shell steps only; machine-learned potential)

# CSC(=C=C=O)ON

| product | reaction energy (kcal/mol) | barrier (kcal/mol) | kind |
|---|---|---|---|
| C/[S+]=C(/C=C=O)O[NH-] | +24.0 ± 0.6 | 27.8 ± 0.6 | [1,4] hydrogen shift |
| CSC(=O)C(N)=C=O | -58.9 ± 0.6 | 38.8 ± 2.1 | [1,3] shift of a group |
| CSC#CC=O.N=O | +40.4 ± 0.6 | 60.2 ± 0.6 |  |
| C/[S+]=C(/C#CO)O[NH-] | +57.3 ± 0.6 | 64.8 ± 0.6 | [1,6] hydrogen shift |

* * *

# CC1CCCN[SiH2]1

| product | reaction energy (kcal/mol) | barrier (kcal/mol) | kind |
|---|---|---|---|
| C=CCC(C)[SiH2]N | +11.5 ± 0.5 | 77.7 ± 0.5 |  |
| C=CCCCN[SiH3] | +27.6 ± 0.5 | 80.7 ± 0.5 |  |
| CC([SiH3])CCC=N | +34.2 ± 0.5 | 81.2 ± 0.5 |  |
| CCCCCN=[SiH2] | +45.5 ± 0.5 | 92.0 ± 0.5 |  |
| CCCC(C)[SiH]=N | +29.1 ± 0.5 | 102.7 ± 2.1 |  |
| C=N[SiH2]C(C)CC | +20.7 ± 0.5 | 108.0 ± 0.5 |  |

* * *

# N#Cc1ccc(CCB(O)O)cc1

| product | reaction energy (kcal/mol) | barrier (kcal/mol) | kind |
|---|---|---|---|
| N#CC1=C[C@H]2OB(O)CC[C@@H]2C=C1 | +26.6 ± 0.9 | 88.4 ± 0.9 |  |

* * *

# C=C(C)C1=C(C)CN1

| product | reaction energy (kcal/mol) | barrier (kcal/mol) | kind |
|---|---|---|---|
| C=C(C)C(=N)C(=C)C | -15.3 ± 0.6 | 31.7 ± 0.6 | ring opening |
| C=C1CNC1=C(C)C | -0.2 ± 0.6 | 42.5 ± 0.6 | [1,5] hydrogen shift |

* * *

# CC(=C(O)O)C(C)C

| product | reaction energy (kcal/mol) | barrier (kcal/mol) | kind |
|---|---|---|---|
| CC(=C=O)C(C)C.O | +11.2 ± 0.3 | 46.9 ± 0.3 | loss of water |

* * *

# C=CO/N=C/C(=O)CC

| product | reaction energy (kcal/mol) | barrier (kcal/mol) | kind |
|---|---|---|---|
| CC=O.CCC(=O)C#N | -31.5 ± 0.6 | 28.2 ± 0.7 | loss of acetaldehyde |
| C=CONC1O/C1=C/C | +41.9 ± 0.6 | 65.0 ± 0.6 |  |
| C#C.CCC(=O)CN=O | +50.7 ± 0.6 | 78.8 ± 0.7 | loss of acetylene |
| C=C.C=CO/N=C/C=O | +32.9 ± 0.6 | 89.6 ± 0.6 | loss of ethylene |